Isomers by computed energy, eV (electronic energies, gas phase; best shapes found; from a machine-learned potential, ±0.02 eV)

C/N=C/B(O)O  0.00
[CH]N(C)B(O)O  0.90
C=[NH+]C=[B-](O)O  1.07

---

N=C1CC=NC1  0.00
C/C=N\CC#N  0.19
C=CN1CC1=N  1.77

---

CC1(C#CCl)CP1  0.00
C/C(C#CCl)=C\P  0.09
C=C(C#CCl)CP  0.12
CC1=C=C(Cl)PC1  0.53

---

CC1=CC=NC1CO  0.00
CC#CC/N=C/CO  1.67
C/C=C1\CN1/C=C\O  2.06
CC#CCNC1CO1  2.35

---

C[C@]1(N)C[C@@]2(C=O)SCN2O1  0.00
CC(=N)CC1(C=O)SCN1O  0.26
C=[N+]1O[C@@](C)(N)C[C@]1([S-])C=O  0.31
C=C(N)CC1(C=O)SCN1O  0.57

---

C=C[C@@H](CN=N)[C@@H](C)N  0.00
C=C1[C@H]([C@@H](C)N)CN1N  0.10
C[C@H]1N[C@]2(C)[C@H]1CN2N  0.58